Isomers by computed energy, kcal/mol (gas phase, electronic energies; best shapes found; ±0.6 kcal/mol)

| isomer | energy |
|---|---|
| COC1=NC(C)(C)OS1 | 0.0 |
| CSC(=O)N1OC1(C)C | 24.0 |
| C=C(C)N(O)C(=S)OC | 32.6 |
| COC(=S)N1OC1(C)C | 39.0 |
| C=C(C)O/N=C(/S)OC | 46.1 |

| isomer | energy |
|---|---|
| C=C/C(NC)=C1N=C\1C(=O)S | 0.0 |
| C=C=C(NC)C1=C(C(=O)S)N1 | 28.6 |
| C=C=C(NC)C1=C(C(O)=S)N1 | 29.6 |